Easiest reactions found, calculated (electronic energies, gas phase; products apart, ions in contact; closed-shell steps only)

reaction, barrier, reaction energy (eV)
CC(C)(C)C=[NH2+] -> C[C+](C)C(C)N | 1.57 ± 0.02 | +1.45 ± 0.02
CC(C)(C)C=[NH2+] -> C=C(C)C.C=[NH2+] | 2.28 ± 0.02 | +1.33 ± 0.02
CC(C)(C)C=[NH2+] -> CC1(C)CC1[NH3+] | 3.13 ± 0.02 | +0.68 ± 0.02
CC(C)(C)C=[NH2+] -> C=[NH+]C(C)(C)C | 4.14 ± 0.02 | +0.24 ± 0.02
CC(C)(C)C=[NH2+] -> CC(C)(C)C#[NH+].[H][H] | 4.29 ± 0.02 | +1.91 ± 0.02
CSC(C)C(C)=C=S -> C/C=C(\C)C=S.C=S | 1.87 ± 0.03 | +0.92 ± 0.03
CSC(C)C(C)=C=S -> CC1=C(S)CSC1C | 2.27 ± 0.02 | -0.96 ± 0.02
CSC(C)C(C)=C=S -> CS[C@@H]1C[C@]1(C)C=S | 2.35 ± 0.09 | +0.18 ± 0.02
CSC(C)C(C)=C=S -> C=CSC.CC#CS | 2.56 ± 0.02 | +1.65 ± 0.02
CSC(C)C(C)=C=S -> CSC1(C)C(C)=C1S | 3.24 ± 0.02 | +1.11 ± 0.02
CCS[Si](F)(C#CS)CF -> CCSC[Si](F)(F)C#CS | 1.86 ± 0.03 | -1.67 ± 0.03
CCS[Si](F)(C#CS)CF -> CCS[Si](F)(C=C=S)CF | 1.92 ± 0.03 | -0.59 ± 0.03
CCS[Si](F)(C#CS)CF -> CCS[Si](F)(CF)C1=CS1 | 2.59 ± 0.03 | +0.79 ± 0.03
CCS[Si](F)(C#CS)CF -> C[C@@H]1S[Si@](F)(CF)C=C1S | 3.14 ± 0.09 | -1.32 ± 0.03
C=CC(C)(CC)C(=O)F -> C/C=C(\C)C(=O)F.C=C | 2.44 ± 0.03 | +0.89 ± 0.03
C=CC(C)(CC)C(=O)F -> C=C[C@@]1(CC)O[C@]1(C)F | 3.38 ± 0.09 | +1.12 ± 0.03
C=CC(C)(CC)C(=O)F -> CC[C@@]1(C(=O)F)C[C@@H]1C | 3.67 ± 0.09 | +0.07 ± 0.03
C=CC(C)(CC)C(=O)F -> C=CC(C)(F)CC.[C-]#[O+] | 3.81 ± 0.03 | +0.61 ± 0.03
C=CC(C)(CC)C(=O)F -> C=CC(=C)CC.O[C]F | 3.83 ± 0.03 | +3.04 ± 0.03
C=CC(C)(CC)C(=O)F -> CC1(C(=O)F)CCCC1 | 4.48 ± 0.03 | -0.76 ± 0.03
C=CC(C)(CC)C(=O)F -> C=CC(C)(C=O)CCF | 4.53 ± 0.03 | +0.87 ± 0.03